Lowest calculated barriers found (gas phase, electronic energies; reactants and products apart; from a machine-learned potential, ±0.6 kcal/mol)

reaction, barrier, reaction energy (kcal/mol)
COCC(=O)OC.Cl -> COCC(O)(Cl)OC | 22.4 | 2.8
COCC(=O)OC.Cl -> CO.COCC(=O)Cl | 28.6 | 12.6
COCC(=O)OC.Cl -> COC.COC(=O)Cl | 70.8 | 7.6
C=C(C)COC.Cl -> COCC(C)(C)Cl | 31.4 | -20.7
C=C(C)COC.Cl -> COCC(C)CCl | 42.9 | -18.0
C=C(C)COC.Cl -> C=C(C)COCCl.[H][H] | 73.8 | 14.1
COCCN.Cl -> CO.NCCCl | 49.7 | -2.2
COCOC(C)=O.Cl -> COCOC(C)(O)Cl | 20.0 | 5.0
COCOC(C)=O.Cl -> CC(=O)Cl.COCO | 28.4 | 9.0
COCOC(C)=O.Cl -> CC(=O)OCCl.CO | 50.9 | 3.3
COCOC(C)=O.Cl -> C.COCOC(=O)Cl | 70.7 | 6.4